Lowest calculated barriers found (electronic energies, gas phase; relative to the pair in contact; products in contact; from a machine-learned potential)

reaction, barrier, reaction energy (kJ/mol)
C=[N+]([O-])[O-].COCCc1ccccc1>>C=[N+]([O-])OC.[O-]CCc1ccccc1  183 ± 4  131 ± 4
C=[N+]([O-])[O-].COCCc1ccccc1>>O=[N+]([O-])COCCc1ccccc1.[CH3-]  314 ± 9  229 ± 9
C=[N+]([O-])[O-].COCCc1ccccc1>>C=[N+]([O-])OCCOC.[c-]1ccccc1  448 ± 4  302 ± 4